Loss of hydrogen fluoride: 6 computed examples (gas phase, electronic energies; products apart; closed-shell steps only; ±0.7 kcal/mol)

reaction energy in kcal/mol
CC(CF)C(=C=O)SCCBr | C=C(C)C(=C=O)SCCBr.F | 6
C[C@@]1(C#N)C=CC[C@]1(C)F | C=C1CC=CC1(C)C#N.F | 16
CN(CS)CCF | F.[CH2-]/[N+](=C/S)CC | 37
CN(CCN)OC(C)(C)F | C=C(C)ON(C)CCN.F | 22
NNC1C=C=C(F)CC1 | F.NNC1=CC#CCC1 | 21
CN1CCC1F | CN1C=CC1.F | 25